Easiest reactions found, calculated (gas phase, no zero-point energy; products apart; machine-learned potential, ±0.5 kcal/mol)

# NC1(O)CCCC1

| product | barrier (kcal/mol) | reaction energy (kcal/mol) |
|---|---|---|
| N.O=C1CCCC1 | 42.3 | +5.4 |
| N=C1CCCC1.O | 52.8 | +10.9 |
| NC1=CCCC1.O | 54.3 | +12.9 |
| CCCCC(N)=O | 71.5 | -11.2 |
| CCCCC(=N)O | 89.2 | 0.0 |